Calculated reactions, lowest barriers found (electronic energies, gas phase; reactants and products apart; closed-shell steps only)

reaction, barrier, reaction energy (kcal/mol)
FC1C=C1.NC1=CCP1N -> N=C1[C@H]([C@@H]2C[C@H]2F)CP1N | 19.9 ± 0.7 | -43.8 ± 0.7
FC1C=C1.NC1=CCP1N -> NC1=CCP1(N)=C/C=C/F | 40.3 ± 0.7 | -30.8 ± 0.7
c1coc(N2CC2)c1 -> C1=CC2CCN=C2O1 | 38.4 ± 2.1 | -17.5 ± 0.6
c1coc(N2CC2)c1 -> C/C=N/c1ccco1 | 48.9 ± 2.1 | -22.9 ± 0.6
c1coc(N2CC2)c1 -> C=C/N=C1\CC=CO1 | 55.1 ± 0.6 | -10.3 ± 0.6
c1coc(N2CC2)c1 -> C#C/C=C(\O)N1CC1 | 90.4 ± 0.6 | 31.2 ± 0.6
OC1CCNN1 -> NNCCC=O | 41.8 ± 0.4 | 9.1 ± 0.4
OC1CCNN1 -> C1=NNCC1.O | 55.8 ± 0.4 | 4.7 ± 0.4
OC1CCNN1 -> CCNNC=O | 76.5 ± 0.4 | -6.3 ± 0.4
OC1CCNN1 -> C=NNC(C)O | 117.0 ± 0.4 | 5.9 ± 0.4
C=CO/C(C)=N/N/C=C/C -> C=CO/C(C)=N/N=C/CC | 61.2 ± 0.7 | -10.8 ± 0.7
C=CO/C(C)=N/N/C=C/C -> C#CC.C=COC(C)N=N | 74.7 ± 0.7 | 41.8 ± 0.7